Loss of ethane, calculated (gas phase, no zero-point energy; products apart; closed-shell steps only; from a machine-learned potential, ±0.4 kcal/mol)

barrier, reaction energy in kcal/mol
CCC(S)CC(=O)CCP | CC.O=C(CC=S)CCP | 81.3 | 24.5
CC[Si](C)(N)S | CC.C[Si](=N)S | 78.4 | 47.5
CCC(N)C1=CNC[SiH2]C1 | CC.N=CC1=CNC[SiH2]C1 | 99.5 | 10.7
CC[Si](C)(N)S | CC.C[Si](N)=S | 49.1 | 15.4
CCC1(C)CCC=C1O | CC.CC1=C(O)C=CC1 | 73.3 | 19.2
C=CC(O)(CC)C(=C)C | C=CC(=O)C(=C)C.CC | 84.7 | 6.8